Computed reactant, transition state and product (electronic energies, gas phase; machine-learned potential, ±0.7 kcal/mol)

C=C([SiH3])C#CSN=C=C=O → C=C([SiH3])C(=C=S)C(=O)C#N ([3,3] sigmatropic shift)

15
reactant, positions in Å
C -0.021 -2.623 0.541
C 0.194 -1.326 0.243
Si 1.948 -0.727 -0.060
C -0.902 -0.428 0.156
C -1.867 0.316 0.084
S -3.182 1.334 -0.016
N -2.542 2.877 -0.333
C -1.316 3.141 -0.457
C -0.108 2.516 -0.418
O 1.056 2.486 -0.482
H 0.804 -3.317 0.605
H -1.016 -3.007 0.724
H 2.798 -1.927 0.052
H 2.334 0.267 0.954
H 2.064 -0.142 -1.405

15
transition state, 1.2 kcal/mol above the reactant
C 0.026 -2.376 0.495
C 0.252 -1.079 0.194
Si 2.047 -0.587 -0.093
C -0.897 -0.231 0.115
C -2.080 0.133 0.125
S -3.367 1.138 0.029
N -2.589 2.700 -0.294
C -1.365 2.859 -0.397
C -0.187 2.118 -0.339
O 0.978 2.139 -0.413
H 0.845 -3.077 0.562
H -0.974 -2.748 0.675
H 2.778 -1.861 0.042
H 2.527 0.357 0.928
H 2.254 -0.044 -1.444

15
product, -62.0 kcal/mol relative to the reactant
C -0.234 -2.071 0.459
C 0.223 -0.843 0.155
Si 2.081 -0.637 -0.090
C -0.713 0.295 0.018
C -2.036 0.150 0.126
S -3.554 -0.046 0.255
N -1.992 3.538 -0.478
C -1.192 2.708 -0.380
C -0.195 1.630 -0.251
O 0.988 1.878 -0.371
H 0.447 -2.903 0.553
H -1.286 -2.281 0.622
H 2.586 -2.017 0.075
H 2.700 0.210 0.940
H 2.424 -0.175 -1.444

Bond lengths, start to saddle to product (Å; atoms in order): S6–N7 1.70, 1.78, 3.98; C4–C9 3.10, 2.50, 1.46